Computed reactions, easiest found (gas phase, no zero-point energy; products apart; from a machine-learned potential)

product, barrier, reaction energy (kcal/mol)

# C=CC(=S)C(C)OC
C=C/C(S)=C\C.C=O	44.1 ± 0.6	+13.5 ± 0.6
C=C/C(S)=C/C.C=O	45.2 ± 0.6	+12.1 ± 0.6
C/C=C1/SC1(C)OC	52.1 ± 0.6	+3.2 ± 0.6
C=C/C(S)=C(/C)OC	56.3 ± 0.6	+0.5 ± 0.6
C/C=C1\SCOC1C	61.8 ± 0.7	-18.4 ± 0.6
C=C=C(S)C(C)OC	62.1 ± 0.6	+17.0 ± 0.6
C=COC.CC=C=S	67.5 ± 0.6	+27.3 ± 0.6
C=C[C@]1(S)C[C@@H]1OC	70.8 ± 2.1	+15.1 ± 0.6

* * *

# CCC(Cl)=C=C=N
CCC#CC(=N)Cl	35.7 ± 0.5	-8.2 ± 0.5
CCC#CC#N.Cl	36.6 ± 0.5	-7.6 ± 0.5
C/C=C(\Cl)C=C=N	63.7 ± 0.5	-14.0 ± 0.5
C/C=C(/Cl)C#CN	66.0 ± 0.5	-1.0 ± 0.5
CC/C(Cl)=C\C#N	69.5 ± 0.5	-38.5 ± 0.5

* * *

# C[C@H]1C[C@@H](O)SNOO1
CC1CC(O)[S+](N[O-])O1	13.3 ± 2.1	-27.0 ± 0.7
CC1CC(O)S[NH+]([O-])O1	14.0 ± 2.1	-18.4 ± 0.7
CC(CC=O)OONS	54.6 ± 0.7	+5.0 ± 0.6